Lowest calculated barriers found (gas phase, no zero-point energy; reactants and products apart; closed-shell steps only; machine-learned potential)

Start: CC(=O)OC(=O)CC=O.c1c[nH]cn1
  CC(=O)O[C@]1(CC=O)O[C@H]2C=N[C@@H]1N2   activation energy 30.8 ± 1.0 kcal/mol, reaction energy +18.7 ± 1.0 kcal/mol  ([4+2] cycloaddition)
  CC(O)(OC(=O)CC=O)n1ccnc1   activation energy 51.7 ± 1.0 kcal/mol, reaction energy -7.7 ± 1.0 kcal/mol  (addition)

Start: C[C@H]1NS[C@@H](C)C1=S
  CC1=[NH+]S[C@@H](C)[C@H]1[S-]   activation energy 33.8 ± 0.6 kcal/mol, reaction energy +19.4 ± 0.6 kcal/mol  ([1,2] hydrogen shift)
  C/C=C(/[S-])C(C)[NH+]=S   activation energy 37.7 ± 2.1 kcal/mol, reaction energy +31.7 ± 2.1 kcal/mol  (ring opening)
  CC1=C([S-])C(C)[NH2+]S1   activation energy 50.0 ± 0.6 kcal/mol, reaction energy +25.4 ± 0.6 kcal/mol  (hydrogen shift)
  CC1=C([S-])C(C)[SH+]N1   activation energy 50.9 ± 0.6 kcal/mol, reaction energy +38.9 ± 0.6 kcal/mol  (hydrogen shift)

Start: C=COC.CSCF
  CO[C@H](C)[C@@H](F)SC   activation energy 79.4 ± 0.6 kcal/mol, reaction energy -24.2 ± 0.6 kcal/mol  (addition)
  CO[C@H](C)[C@H](F)SC   activation energy 86.2 ± 0.6 kcal/mol, reaction energy -23.1 ± 0.6 kcal/mol  (addition)
  COC(C)CSCF   activation energy 89.5 ± 0.6 kcal/mol, reaction energy -21.8 ± 0.6 kcal/mol  (addition)
  COCCCSCF   activation energy 92.2 ± 0.6 kcal/mol, reaction energy -19.2 ± 0.6 kcal/mol  (addition)
  C[OH+][CH-]CCSCF   activation energy 93.1 ± 0.6 kcal/mol, reaction energy +57.8 ± 0.6 kcal/mol  (addition)
  C[OH+][CH-]CC(F)SC   activation energy 93.9 ± 0.6 kcal/mol, reaction energy +54.3 ± 0.6 kcal/mol  (addition)

Start: CC(=O)OC(=O)CC=O.S
  CC(=O)OC(=O)CC(O)S   activation energy 40.0 ± 0.7 kcal/mol, reaction energy -12.1 ± 0.7 kcal/mol  (addition)
  CC(=O)S.O=CCC(=O)O   activation energy 40.8 ± 0.7 kcal/mol, reaction energy -3.9 ± 0.7 kcal/mol
  CC(O)(S)OC(=O)CC=O   activation energy 42.1 ± 0.7 kcal/mol, reaction energy -4.6 ± 0.7 kcal/mol  (addition)

Start: CC(=O)CCF.CO
  COC(C)(O)CCF   activation energy 34.8 ± 0.6 kcal/mol, reaction energy -10.4 ± 0.6 kcal/mol  (addition)

Start: C#[N+][O-].CC(=O)OC(=O)CB(O)O
  CC(=O)OC(=O)C[B-]1(O)ON=C[OH+]1   activation energy 16.4 ± 0.9 kcal/mol, reaction energy -17.2 ± 0.9 kcal/mol  ([3+2] cycloaddition)
  CC1(OC(=O)CB(O)O)OC=NO1   activation energy 16.4 ± 0.9 kcal/mol, reaction energy -32.7 ± 0.9 kcal/mol  ([3+2] cycloaddition)
  CC(=O)OC(=O)CB(O)O/C=N\O   activation energy 28.8 ± 0.9 kcal/mol, reaction energy -26.4 ± 0.9 kcal/mol  (addition)

Start: CC[C@@H]([C@H](C)N(C)C)[C@H](C)Cl
  C/C=C(/CC)C(C)N(C)C.Cl   activation energy 55.5 ± 0.8 kcal/mol, reaction energy +17.3 ± 0.8 kcal/mol  (loss of hydrogen chloride)
  C=C[C@@H](CC)[C@H](C)N(C)C.Cl   activation energy 60.9 ± 0.8 kcal/mol, reaction energy +22.1 ± 0.8 kcal/mol  (loss of hydrogen chloride)
  [CH2-][NH+](C)C(C)C(CC)C(C)Cl   activation energy 89.0 ± 0.8 kcal/mol, reaction energy +59.8 ± 0.8 kcal/mol  ([1,2] hydrogen shift)

Start: C=CO.CC#CCF
  CC(=C=CF)CCO   activation energy 34.8 ± 0.6 kcal/mol, reaction energy -20.1 ± 0.6 kcal/mol  (addition)
  C/C(=C/CF)CC=O   activation energy 53.8 ± 2.1 kcal/mol, reaction energy -44.0 ± 0.6 kcal/mol  (addition)